Computed reactions, easiest found (gas phase, no zero-point energy; relative to separate molecules; machine-learned potential, ±0.6 kcal/mol)

reaction, reaction energy, barrier (kcal/mol)
BrC1C=CP1.CNC=S>>CNCS[C@@H]1C=P[C@H]1Br,-5.6,28.1
BrC1C=CP1.CNC=S>>CN[C@@H](S)[C@H]1C=P[C@@H]1Br,-9.6,28.9
BrC1C=CP1.CNC=S>>C/N=C\S[C@@H]1CP[C@H]1Br,-14.9,39.2
BrC1C=CP1.CNC=S>>CNCSC1C=C(Br)P1,-3.1,39.3
BrC1C=CP1.CNC=S>>CN(C=S)[C@@H]1CP[C@H]1Br,-24.3,64.6